Easiest reactions found, calculated (electronic energies, gas phase; relative to separate molecules; products apart, ions in contact; machine-learned potential)

Start: Br.CN(C)C1=CC(=O)C=CC1=O
1. CN(C)C1(Br)CC(=O)C=CC1=O; barrier 32 ± 4 kJ/mol; ΔE = -48 ± 4 kJ/mol
2. CN(C)C1=CC(=O)C(Br)C=C1O; barrier 134 ± 9 kJ/mol; ΔE = -28 ± 4 kJ/mol
3. CN(C)C1=CC(=O)CC(Br)C1=O; barrier 159 ± 4 kJ/mol; ΔE = -67 ± 4 kJ/mol
4. CN(C)C1=CC(=O)C(Br)CC1=O; barrier 166 ± 4 kJ/mol; ΔE = -65 ± 4 kJ/mol

Start: CNc1ncoc1Br.F/C(S)=C(/S)Br
1. C/[NH+]=C1\N=COC1Br.F/C(S)=C(/[S-])Br; barrier 19 ± 4 kJ/mol; ΔE = 4 ± 4 kJ/mol
2. CN[C@]1(S/C(F)=C(\S)Br)N=CO[C@@H]1Br; barrier 27 ± 4 kJ/mol; ΔE = -60 ± 4 kJ/mol
3. CNC1=N[C@H](S/C(Br)=C(/F)S)O[C@H]1Br; barrier 57 ± 4 kJ/mol; ΔE = -102 ± 4 kJ/mol
4. CNC1=N[C@H]2O[C@]1(Br)[C@](S)(Br)[C@@]2(F)S; barrier 76 ± 4 kJ/mol; ΔE = -110 ± 4 kJ/mol
5. CNC1=NCOC1(Br)S/C(F)=C(\S)Br; barrier 94 ± 4 kJ/mol; ΔE = -91 ± 4 kJ/mol
6. C/N=C1\N=CO[C@]1(Br)[C@](S)(Br)[C@@H](F)S; barrier 134 ± 4 kJ/mol; ΔE = -88 ± 4 kJ/mol

Start: CCC(C)(C)C(C)(O)O
1. CCC(C)(C)C(C)=O.O; barrier 185 ± 2 kJ/mol; ΔE = 26 ± 2 kJ/mol
2. C=C(O)C(C)(C)CC.O; barrier 272 ± 2 kJ/mol; ΔE = 72 ± 2 kJ/mol
3. CC(=O)O.CCC(C)C; barrier 335 ± 2 kJ/mol; ΔE = -11 ± 2 kJ/mol
4. C=C(O)O.CCC(C)C; barrier 459 ± 2 kJ/mol; ΔE = 102 ± 2 kJ/mol

Start: Br.O=C1C=CC(=O)C(F)=C1
1. O=C1C=CC(O)(Br)C=C1F; barrier 72 ± 3 kJ/mol; ΔE = -19 ± 3 kJ/mol
2. O=C1C=CC(O)(Br)C(F)=C1; barrier 87 ± 3 kJ/mol; ΔE = -33 ± 3 kJ/mol
3. O=C1C=CC(=O)C(F)(Br)C1; barrier 160 ± 3 kJ/mol; ΔE = -55 ± 3 kJ/mol
4. O=C1CC(Br)C(=O)C=C1F; barrier 176 ± 3 kJ/mol; ΔE = -58 ± 3 kJ/mol
5. O=C1C=C(F)C(=O)C(Br)C1; barrier 177 ± 3 kJ/mol; ΔE = -57 ± 3 kJ/mol
6. O=C1C=CC(=O)[C@H](Br)[C@H]1F; barrier 207 ± 3 kJ/mol; ΔE = -43 ± 3 kJ/mol